Computed reactions, easiest found (gas phase, no zero-point energy; relative to separate molecules; products in contact)

reaction, barrier, reaction energy (kcal/mol)
N=C=NCO.c1ccoc1>>N#CN(CO)C1CC=CO1,36.1 ± 0.7,-10.2 ± 0.7
N=C=NCO.c1ccoc1>>N=C(/N=C/O)C1CC=CO1,40.8 ± 0.7,-19.0 ± 0.7
N=C=NCO.c1ccoc1>>N=C(/N=C\O)C1C=COC1,42.7 ± 0.7,-23.4 ± 0.7
N=C=NCO.c1ccoc1>>N=C(/N=C/O)C1C=COC1,43.9 ± 0.7,-17.2 ± 0.7
N=C=NCO.c1ccoc1>>OCN=C=NC1C=COC1,52.7 ± 0.7,1.8 ± 0.7
N=C=NCO.c1ccoc1>>N=C=NCOC1C=COC1,54.0 ± 0.7,1.6 ± 0.7
CC(C)(C)CN=C=N.Cl>>CC(C)(C)C/N=C(/N)Cl,8.5 ± 0.6,-18.7 ± 0.6
[O+]#CCCO>>C=CC#[O+].O,37.1 ± 0.2,6.6 ± 0.2
[O+]#CCCO>>CC=[OH+].[C-]#[O+],37.5 ± 0.2,1.9 ± 0.2
[O+]#CCCO>>C=C=O.C=[OH+],42.2 ± 0.2,32.6 ± 0.2
[O+]#CCCO>>OC1=[O+]CC1,57.9 ± 0.2,-2.7 ± 0.2
C=CC(=C)C.O=C1C=CC(=O)N1>>CC1=CC[C@H]2C(=O)NC(=O)[C@H]2C1,16.1 ± 0.8,-44.9 ± 0.8
C=CC(=C)C.O=C1C=CC(=O)N1>>CC1=CCOC2(C=CC(=O)N2)C1,33.7 ± 0.8,-13.1 ± 0.8
C=CC(=C)C.O=C1C=CC(=O)N1>>C=C(C)CCN1C(=O)C=CC1=O,64.0 ± 0.8,-21.3 ± 0.8